Lowest calculated barriers found (electronic energies, gas phase)

O=C1N=CSSN1Cl
* O=C(/N=C\[S-])[N+](=S)Cl, ΔE = +37.3 ± 2.1 kcal/mol, barrier 44.6 ± 2.1 kcal/mol
* [C-]#[N+]C(=O)N(Cl)SS, ΔE = +17.6 ± 0.6 kcal/mol, barrier 48.7 ± 0.6 kcal/mol
* O=C(N=S)/N=C\SCl, ΔE = +6.4 ± 2.1 kcal/mol, barrier 58.5 ± 2.1 kcal/mol